Reactions found by calculation (gas phase, no zero-point energy; reactants and products apart; closed-shell steps only; from a machine-learned potential)

O[C:1]1([SH:2])C=C2CC2=[CH:3]OC1=S → O[C:1]1=CC2=C(C2)[CH:3]([SH:2])OC1=S ([1,5] shift of a group): broken C1–S2; formed S2–C3; barrier 112 ± 3 kJ/mol; ΔE -19 ± 3 kJ/mol

S=C1OC=C2CC2=C[C:2]1([OH:1])[SH:3] → S=C1OC=C2CC2=C[C:2]1=[S:3].[OH2:1] (loss of water): broken O1–C2, S3–H4; formed O1–H4; barrier 144 ± 3 kJ/mol; ΔE 36 ± 3 kJ/mol

S=C1OC=C2CC2=C[C:2]1([OH:1])[SH:3] → S=C1OC=C2CC2=C[C:2]1=[O:1].[SH2:3] (loss of hydrogen sulfide): broken O1–H4, C2–S3; formed S3–H4; barrier 174 ± 3 kJ/mol; ΔE 40 ± 3 kJ/mol

OC1([SH:1])C(=S)OC=C2CC2=[CH:2]1 → OC1([S-:1])C(=S)[O+]=CC2=C(C2)[CH2:2]1 ([1,3] hydrogen shift): broken S1–H3; formed C2–H3; barrier 174 ± 3 kJ/mol; ΔE 147 ± 9 kJ/mol

OC1(S)[CH:1]=C2CC2=C[O:2][C:3]1=S → O[C@@]1(S)[C@H:1](C2=C(C=[O:2])C2)[C:3]1=S ([1,5] shift of a group): broken O2–C3; formed C1–C3; barrier 193 ± 3 kJ/mol; ΔE 96 ± 3 kJ/mol

OC1(S)[CH:1]=C2CC2=[CH:2]O[C:3]1=[S:4] → O[C@@]1(S)[C@@H:1]2C3=C(C3)[C@@H:2]3O[C@:3]12[S:4]3 (rearrangement): formed C1–C3, C2–S4; barrier 273 ± 3 kJ/mol; ΔE 266 ± 3 kJ/mol

---

F[C:1]#C[S:2][NH:3][CH2:4]CS → F[CH:1]=C=[S:2].SC[CH:4]=[NH:3] (fragmentation): broken S2–N3, C4–H5; formed C1–H5; barrier 109 ± 3 kJ/mol; ΔE -46 ± 2 kJ/mol

F[C:1]#CSNCC[SH:2] → F[CH:1]1[C]SNCC[S:2]1 (rearrangement): broken S2–H3; formed C1–S2, C1–H3; barrier 124 ± 2 kJ/mol; ΔE -51 ± 2 kJ/mol

F[C:1]#CS[NH:2]CCS → F/[CH:1]=[C-]/[S+]=[N:2]/CCS ([1,4] hydrogen shift): broken N2–H3; formed C1–H3; barrier 233 ± 3 kJ/mol; ΔE 27 ± 2 kJ/mol

FC#CSN[CH2:1][CH2:2][SH:3] → FC#CSN[CH:1]=[CH2:2].[SH2:3] (loss of hydrogen sulfide): broken C1–H4, C2–S3; formed S3–H4; barrier 335 ± 9 kJ/mol; ΔE 74 ± 2 kJ/mol

---

O=[C:2](/C=C\[CH:1](O)[B:3](O)O)[N+:4](=O)[O-:5] → O=[C:2]=C/C=[CH:1]/O.O=[N:4][O:5][B:3](O)O (fragmentation): broken C1–B3, C2–N4; formed B3–O5; barrier 111 ± 4 kJ/mol; ΔE -6 ± 4 kJ/mol

O=[C:2](/C=[CH:1]\C(O)B(O)O)[N+:3](=O)[O-:4] → O=[C:2]=C[C@@H:1]([C@H](O)B(O)O)[O:4][N:3]=O ([2,3] sigmatropic shift): broken C2–N3; formed C1–O4; barrier 138 ± 4 kJ/mol; ΔE 4 ± 4 kJ/mol

---

C1OC(N[NH2:1])O1.Cn1o[cH:2][n:3]c1=S → CN1O[CH:2]([NH:1]NC2OCO2)[NH:3]C1=S (addition): broken N1–H4; formed N1–C2, H4–N3; barrier 169 ± 4 kJ/mol; ΔE -60 ± 4 kJ/mol

---

CCC(C)=[C:1]=C(O)[PH:2]C → CC/C(C)=[CH:1]/C(O)=[P:2]/C ([1,3] hydrogen shift): broken P2–H3; formed C1–H3; barrier 176 ± 3 kJ/mol; ΔE -71 ± 3 kJ/mol

CC[C:1](C)=[C:2]=C(O)[PH:3]C → CC[CH:1](C)[C:2]1=C(O)[P:3]1C (rearrangement): broken P3–H4; formed C1–H4, C2–P3; barrier 243 ± 9 kJ/mol; ΔE -5 ± 3 kJ/mol

CCC(C)=C=[C:1]([OH:2])[PH:3]C → CCC(C)=C=[C:1]=[P:3]C.[OH2:2] (loss of water): broken C1–O2, P3–H4; formed O2–H4; barrier 259 ± 3 kJ/mol; ΔE 47 ± 3 kJ/mol

CP[C:4](O)=C=[C:3](C)[CH2:2][CH3:1] → CP[CH:4](O)C#[C:3]C.[CH2:1]=[CH2:2] (loss of ethylene): broken C1–H5, C2–C3; formed C4–H5; barrier 261 ± 3 kJ/mol; ΔE 133 ± 3 kJ/mol

CC[C:1](=C=C(PC)[OH:3])[CH3:2] → CC[C:1]#CC(PC)=[O:3].[CH4:2] (loss of methane): broken C1–C2, O3–H4; formed C2–H4; barrier 337 ± 3 kJ/mol; ΔE 47 ± 3 kJ/mol

---

O=C(Cl)N1C[NH:1]1.O=C1ONN1[N:3]=[CH2:2] → O=C(Cl)N1C[N:1]1[CH2:2][NH:3]N1NOC1=O (addition): broken N1–H4; formed N1–C2, H4–N3; barrier 158 ± 4 kJ/mol; ΔE -75 ± 4 kJ/mol

C=NN1C(=O)O[NH:3]1.Cl[C:2](N1CN1)=[O:1] → C=NN1C(=O)O[N:3]1[C:2](Cl)(N1CN1)[OH:1] (addition): broken N3–H4; formed O1–H4, C2–N3; barrier 175 ± 4 kJ/mol; ΔE -19 ± 4 kJ/mol

---

C[N:1]1C(N)=C(F)[NH:4][O:3][CH2:2]1 → C/[N:1]=C(\N)C(F)=[NH:4].[CH2:2]=[O:3] (retro-[4+2] cycloaddition): broken N1–C2, O3–N4; barrier 32 ± 3 kJ/mol; ΔE -133 ± 3 kJ/mol

---

COC(=[CH2:1])[CH:2](OC)[S:3][CH3:4] → CO/C([CH3:1])=[CH:2]\OC.[S:3]=[CH2:4] (fragmentation): broken C2–S3, C4–H5; formed C1–H5; barrier 186 ± 3 kJ/mol; ΔE 120 ± 3 kJ/mol

COC(=[CH2:1])[CH:2](SC)[O:3][CH3:4] → CO/C([CH3:1])=[CH:2]/SC.[O:3]=[CH2:4] (loss of formaldehyde): broken C2–O3, C4–H5; formed C1–H5; barrier 211 ± 3 kJ/mol; ΔE 31 ± 3 kJ/mol

COC(=[CH2:1])[CH:2](SC)[O:3][CH3:4] → CO/C([CH3:1])=[CH:2]\SC.[O:3]=[CH2:4] (loss of formaldehyde): broken C2–O3, C4–H5; formed C1–H5; barrier 213 ± 3 kJ/mol; ΔE 47 ± 3 kJ/mol

C=[C:1]([O:2]C)[CH:3](OC)SC → C=[C:1]=[C:3](OC)SC.C[OH:2] (loss of methanol): broken C1–O2, C3–H4; formed O2–H4; barrier 331 ± 3 kJ/mol; ΔE 144 ± 3 kJ/mol

CO[C:2](=[CH2:1])[CH:3]([O:4][CH3:5])[S:6]C → CO[C:2]([CH2:1][CH3:5])([CH:3]=[O:4])[S:6]C (rearrangement): broken C3–S6, O4–C5; formed C1–C5, C2–S6; barrier 342 ± 3 kJ/mol; ΔE -76 ± 3 kJ/mol